Computed barriers for different R in [R]NC(C)=O with vinyl alcohol (addition) (gas phase, electronic energies; relative to separate molecules; lowest routes found; machine-learned potential, ±3 kJ/mol)

R = vinyl: C=CNC(C)=O.C=CO → C=CNC(C)(O)CC=O

barrier relative to R = H, reaction energy (kJ/mol)
dimethylphosphino: +11, -31
acetoxy: -1, -61
carboxymethyl: +12, -23
hydroxy: -4, -46
2-hydroxyethyl: +6, -12
cyanomethyl: 0, -33
methyl: -2, -18
H: 0, -39
vinyl: 0, -21
(R = H: 100 kJ/mol)